Lowest calculated barriers found (gas phase, no zero-point energy; products apart)

reaction, barrier, reaction energy (kJ/mol)
C=C(F)C(CF)PCF -> C/C(F)=C/CF.FC=P | 201 ± 3 | 97 ± 3
C=C(F)C(CF)PCF -> C=PC(CF)C(=C)F.F | 235 ± 3 | 39 ± 3
C=C(F)C(CF)PCF -> C[C@@]1(F)[C@@H](CF)P1CF | 257 ± 9 | -3 ± 3
C=C(F)C(CF)PCF -> C=C(F)C(=C)PCF.F | 271 ± 3 | 43 ± 3
C=C(F)C(CF)PCF -> C=C=C(CF)PCF.F | 312 ± 3 | 99 ± 3
C=C(F)C(CF)PCF -> C#CC(CF)PCF.F | 335 ± 3 | 119 ± 3